[3+2] cycloaddition, calculated barrier and reaction energy (gas phase, electronic energies; relative to the pair in contact; machine-learned potential, ±0.8 kcal/mol)

(barrier, reaction energy; kcal/mol)
C=C[O-].O=[N+]([O-])CBr>>[O-]C1CON(CBr)O1  23.4  -0.5
Cc1ccc(CBr)cc1.[N-]=[N+]=[N-]>>CC1=CC=C(CBr)[C@H]2[N-]N=N[C@@H]12  37.1  +27.3
Cc1ccc(CBr)cc1.[N-]=[N+]=[N-]>>CC1=C[C@H]2[N-]N=N[C@@]2(CBr)C=C1  36.7  +26.5
Cc1ccc(CBr)cc1.[N-]=[N+]=[N-]>>C[C@]12C=CC(CBr)=C[C@H]1[N-]N=N2  40.1  +29.9